Calculated reaction energies (electronic energies, gas phase; closed-shell steps only; from a machine-learned potential, ±3 kJ/mol)

c1ccc(-c2ccno2)cc1
1. N=C=CC(=O)c1ccccc1; ΔE = -9 kJ/mol

---

c1cc(C2CC2)on1
1. N=C=CC(=O)C1CC1; ΔE = -24 kJ/mol
2. C=C/C=C1\CC=NO1; ΔE = 46 kJ/mol
3. C1=C[C@@]2(ON1)[C@H]1C[C@H]12; ΔE = 237 kJ/mol
4. C1=CNOC=1C1CC1; ΔE = 253 kJ/mol

---

N#CCc1cc(C2CO2)no1
1. N#CCc1cc(CC=O)no1; ΔE = -89 kJ/mol
2. CC(=O)c1cc(CC#N)on1; ΔE = -120 kJ/mol
3. N#C/C=C1\C=C(C2CO2)NO1; ΔE = 80 kJ/mol